Calculated relative energies of isomers, eV (gas phase, no zero-point energy; best shapes found)

C/C=C(/N)C(=N)C/C(C)=N/N  0.00
C=C/C(N)=C(\N)C/C(C)=N/N  0.06 ± 0.03
C=C[C@H](N)[C@@]1(N)C[C@@]1(C)N=N  1.10 ± 0.03
C=C/C(N)=C(\[NH-])CC(C)N=[NH2+]  1.84 ± 0.09

CC(C)=C/C(O)=C\C#N  0.00
CC(C)=C=C(O)CC#N  0.82 ± 0.03
CC(C)=C1[C@H](O)[C@H]1C#N  1.19 ± 0.03
C=C=NC(C)(C)C#CO  2.63 ± 0.03

CC(C)(O)C(=S)OC#CBr  0.00
CC1(C)OC(Br)[C]OC1=S  0.43 ± 0.03
CC(C)(O)[C]SC(Br)=C=O  0.53 ± 0.03

C=C(C)C(C)(F)C(=O)N(C)C  0.00
C=C1CO[C@H](N(C)C)[C@@]1(C)F  0.88 ± 0.03
C=C1CO[C@H](N(C)C)[C@]1(C)F  0.91 ± 0.03
C=C1C[C@](O)(N(C)C)[C@@]1(C)F  1.16 ± 0.03

CC(C)=CC(=O)C=N  0.00
C=C(C)/C=C(\O)C=N  0.04 ± 0.02
CC1=CC(O)(C=N)C1  0.73 ± 0.03

O=C1CO[C@H](F)[C@H]1O  0.00
OC1=CO[C@H](F)[C@H]1O  0.47 ± 0.02
O[C@]12CO[C@H](F)[C@H]1O2  0.70 ± 0.02
O[C@@]1(F)CO[C@H]2O[C@H]21  0.72 ± 0.02
O=C[C@@]1(O)CO[C@@H]1F  0.78 ± 0.02
CO[C@H](F)[C@H]1OC1=O  1.08 ± 0.02

CCC1CCC(F)=N1  0.00
CC/C=C/CC(=N)F  0.54 ± 0.02
C/C=C(F)\N=C\CC  0.81 ± 0.02
C=C(F)/N=C(\C)CC  0.85 ± 0.02
CC[C@H]1C[C@@H]2[C@@H](F)N12  1.99 ± 0.02
CC[C@H]1C[C@H]2[C@@H](F)N12  2.07 ± 0.02

CCB/C(S)=C\N  0.00
CC[BH-]1[S+]=C1CN  0.35 ± 0.02
CC[BH-](C#[S+])CN  1.09 ± 0.02

CC1=C(F)C(=S)C(C)C1  0.00
CC1=C(F)C(=S)CC1C  0.03 ± 0.03
C/C=C/C(C)=C(/F)C=S  0.93 ± 0.03
C[C@H]1C[C@]1(C)C(F)=C=S  1.94 ± 0.03
CC12CC1(C)C(F)=[C-][SH+]2  3.50 ± 0.03

CN1C(=O)CCC1=S  0.00
CSC1=NC(=O)CC1  0.55 ± 0.02
CN1C(=O)CC=C1S  0.86 ± 0.02
CN1C(=S)CC=C1O  1.08 ± 0.02
CNC(=S)CC=C=O  1.55 ± 0.02
CNC(=O)CC=C=S  1.57 ± 0.02
C/N=C(\S)CC=C=O  2.07 ± 0.02
CN1S[C]CCC1=O  2.76 ± 0.03